Calculated start, saddle point and product (electronic energies, gas phase; machine-learned potential, ±0.03 eV)

O=C(NB(O)O)NC(F)(F)F → OB(O)N/C(O)=N\C(F)(F)F ([1,3] hydrogen shift)

15
reactant, positions in Å
N 0.3 0.2 0.6
C -0.6 -0.6 -0.1
O -1.6 -1.2 0.4
N -0.3 -0.9 -1.4
B 0.1 0.6 2.0
O 1.0 1.4 2.5
O -0.9 0.1 2.7
C 0.5 -0.1 -2.3
F 0.0 1.2 -2.3
F 0.4 -0.6 -3.5
F 1.7 -0.0 -1.9
H 1.1 0.5 0.1
H -1.0 -1.4 -1.9
H 0.9 1.6 3.4
H -1.5 -0.5 2.2

15
transition state, 1.84 eV above the reactant
N 0.4 0.3 0.6
C -0.5 -0.4 -0.2
O -1.5 -1.0 0.2
N -0.5 -0.6 -1.5
B 0.2 0.4 2.0
O 1.2 1.1 2.7
O -0.8 -0.2 2.7
C 0.4 -0.0 -2.5
F -0.2 1.1 -3.0
F 0.6 -0.8 -3.5
F 1.6 0.3 -2.0
H 1.2 0.7 0.1
H -1.5 -1.2 -1.1
H 1.1 1.1 3.6
H -1.4 -0.7 2.1

15
product, +0.52 eV relative to the reactant
N 0.2 0.3 0.4
C -0.5 -0.6 -0.4
O -1.5 -1.2 0.2
N -0.3 -0.8 -1.6
B -0.0 0.6 1.8
O 0.8 1.6 2.3
O -1.0 0.0 2.6
C 0.8 -0.2 -2.3
F 0.6 1.2 -2.3
F 0.8 -0.6 -3.6
F 2.0 -0.4 -1.8
H 0.9 0.8 -0.0
H -1.8 -1.8 -0.4
H 0.6 1.7 3.3
H -1.5 -0.6 2.1

Changing bonds at start, saddle and product (Å; atoms numbered as listed): N4–H13 1.01, 1.32, 2.19; O3–H13 2.38, 1.30, 0.96


C=C=C1CCC(C)(Cl)CCS1 → C=CC(=S)CCC(C)(Cl)C=C

24
reactant, positions in Å
C -2.4 -2.8 -0.3
C -1.4 -2.0 -0.6
C -0.4 -1.2 -0.9
C -0.6 0.2 -1.5
C 0.5 1.2 -1.1
C 0.6 1.3 0.4
C -0.6 2.0 1.0
Cl 2.0 2.5 0.6
C 1.0 0.1 1.2
C 2.0 -0.8 0.5
S 1.3 -1.9 -0.8
H -2.8 -2.8 0.7
H -2.8 -3.5 -1.1
H -1.6 0.5 -1.2
H -0.6 0.1 -2.6
H 0.3 2.1 -1.5
H 1.4 0.8 -1.5
H -1.5 1.3 0.9
H -0.8 3.0 0.6
H -0.4 2.2 2.1
H 0.1 -0.5 1.4
H 1.4 0.4 2.2
H 2.8 -0.2 0.0
H 2.4 -1.5 1.2

24
transition state, 2.07 eV above the reactant
C -2.0 -2.1 0.5
C -1.0 -1.5 -0.0
C -0.3 -1.3 -1.2
C -0.4 0.1 -1.8
C 0.5 1.1 -1.2
C 0.5 1.2 0.4
C -0.8 1.7 0.9
Cl 1.7 2.5 0.8
C 1.0 -0.1 1.1
C 2.0 -0.8 0.5
S 1.2 -2.0 -1.2
H -2.2 -2.0 1.6
H -2.7 -2.7 -0.0
H -1.5 0.4 -1.7
H -0.2 0.1 -2.9
H 0.3 2.1 -1.5
H 1.5 0.9 -1.5
H -1.6 1.0 0.7
H -1.1 2.7 0.5
H -0.8 1.8 2.0
H -0.2 -0.8 0.7
H 0.8 -0.1 2.1
H 2.7 -0.3 -0.2
H 2.5 -1.6 1.1

24
product, +0.30 eV relative to the reactant
C -1.4 -3.0 0.1
C -1.2 -1.7 -0.1
C -0.4 -1.2 -1.3
C -0.6 0.3 -1.5
C 0.6 1.2 -1.1
C 0.7 1.5 0.4
C -0.6 2.1 0.9
Cl 1.9 2.9 0.6
C 1.2 0.4 1.4
C 1.8 -0.7 1.0
S 0.5 -2.1 -2.3
H -2.0 -3.4 0.9
H -1.1 -3.8 -0.6
H -1.5 0.7 -1.1
H -0.6 0.4 -2.6
H 0.5 2.1 -1.6
H 1.6 0.7 -1.4
H -1.4 1.3 1.0
H -1.0 2.9 0.3
H -0.5 2.5 1.9
H -1.6 -1.0 0.6
H 1.0 0.7 2.4
H 2.0 -0.9 -0.0
H 2.1 -1.4 1.8

Changing bonds at start, saddle and product (Å; atoms numbered as listed): C9–H21 1.09, 1.44, 3.21; C10–S11 1.84, 2.30, 3.82; C2–H21 2.91, 1.29, 1.08


C#CBC=C(C)C → CC1(C)C=C2BC21

16
reactant, positions in Å
C 1.1 -0.2 3.2
C 1.4 -0.1 2.0
B 1.9 0.1 0.6
C 1.0 0.1 -0.7
C -0.3 0.0 -0.8
C -1.3 -0.1 0.3
C -1.0 0.1 -2.2
H 0.9 -0.3 4.2
H 3.1 0.1 0.4
H 1.6 0.2 -1.6
H -0.8 -0.0 1.3
H -1.8 -1.0 0.2
H -2.1 0.7 0.2
H -1.6 1.0 -2.2
H -1.6 -0.8 -2.3
H -0.2 0.1 -3.0

16
transition state, 2.48 eV above the reactant
C 0.5 -1.2 1.4
C 1.4 -0.4 1.2
B 2.1 0.8 0.3
C 1.0 0.9 -0.6
C -0.2 0.1 -0.2
C -1.2 0.8 0.6
C -0.6 -1.0 -1.2
H -0.2 -1.9 1.8
H 3.2 1.1 0.4
H 1.0 1.4 -1.6
H -0.8 1.4 1.3
H -2.0 0.1 1.0
H -1.8 1.4 -0.2
H -0.9 -0.5 -2.1
H -1.4 -1.6 -0.8
H 0.2 -1.6 -1.4

16
product, +1.87 eV relative to the reactant
C 0.4 -0.8 1.2
C 1.5 -0.2 1.2
B 2.4 0.6 0.2
C 1.0 0.7 -0.4
C -0.2 -0.1 0.0
C -1.4 0.8 0.3
C -0.6 -1.1 -1.1
H 0.1 -1.8 1.6
H 3.3 1.2 0.2
H 0.8 1.8 -0.6
H -1.1 1.5 1.1
H -2.3 0.2 0.7
H -1.7 1.4 -0.5
H -0.9 -0.6 -2.0
H -1.4 -1.8 -0.8
H 0.3 -1.7 -1.3

Changing bonds at start, saddle and product (Å; atoms numbered as listed): C1–C5 4.27, 2.23, 1.50; C2–C4 2.74, 2.25, 1.88